Loss of acetylene, calculated (gas phase, electronic energies; products apart; closed-shell steps only; ±0.6 kcal/mol)

(barrier, reaction energy; kcal/mol)
- C=CO/C(Cl)=C\C → C#C.CCC(=O)Cl: 53.4, 10.6
- C#CC1(N)C=C(C)OC1 → C#C.CC1=CC(=N)CO1: 60.3, 12.5
- C=COC(=O)C(C)CC → C#C.CCC(C)C(=O)O: 61.3, 29.4
- C=COC1=CC(Br)CC1 → C#C.O=C1CCC(Br)C1: 62.0, 22.1
- C=CC(CCC)/N=C/Cl → C#C.CCC/C=N/CCl: 71.2, 39.8
- C=COC1=CC(Br)CC1 → C#C.OC1=CC(Br)CC1: 84.7, 31.9